Loss of hydrogen chloride, calculated reaction energy (electronic energies, gas phase; products apart; closed-shell steps only; machine-learned potential, ±3 kJ/mol)

(reaction energy; kJ/mol)
C[C@@H]1[C@@H](O)[C@@H](Cl)C[C@H]1O>>C[C@H]1[C@H](O)C=C[C@@H]1O.Cl  77
CC(C)=C(C)C1(Cl)OCCO1>>C=C(C)C(C)=C1OCCO1.Cl  69
C[C@@H]1CNC(F)(F)[C@H]1CCCl>>C=C[C@H]1[C@H](C)CNC1(F)F.Cl  80
C[C@@H](Br)[C@@](N)(O)Cl>>CC(Br)C(=N)O.Cl  33
N=CCC(O)C(=O)Cl>>Cl.N=CCC(O)=C=O  169
COC1(Cl)CC=C(F)C1>>COC1=CC(F)=CC1.Cl  60